Calculated reactions, lowest barriers found (gas phase, electronic energies; reactants and products apart)

{"reactant": "C=P.OCBr", "reactions_kj_mol": [{"product": "CPOCBr", "barrier": 119, "reaction_energy": -148, "error": 1, "type": "addition"}, {"product": "OCCPBr", "barrier": 149, "reaction_energy": -177, "error": 2}, {"product": "OCPCBr", "barrier": 156, "reaction_energy": -98, "error": 1}, {"product": "PCOCBr", "barrier": 176, "reaction_energy": -61, "error": 2, "type": "addition"}, {"product": "C=POCBr.[H][H]", "barrier": 226, "reaction_energy": 8, "error": 2}]}

{"reactant": "BrCCc1ccccc1.C=P", "reactions_kj_mol": [{"product": "CPC1C=CC=C/C1=C\\CBr", "barrier": 112, "reaction_energy": -6, "error": 3, "type": "addition"}, {"product": "C=PC1(CCBr)C=CCC=C1", "barrier": 205, "reaction_energy": 47, "error": 4, "type": "addition"}, {"product": "C=PC1CC=CC=C1CCBr", "barrier": 208, "reaction_energy": 27, "error": 4, "type": "addition"}, {"product": "BrPCCCc1ccccc1", "barrier": 214, "reaction_energy": -180, "error": 4}]}

{"reactant": "P.SCBr", "reactions_kj_mol": [{"product": "[PH4]SCBr", "barrier": 154, "reaction_energy": 98, "error": 1, "type": "addition"}, {"product": "CS.PBr", "barrier": 239, "reaction_energy": -70, "error": 1}, {"product": "PSCBr.[H][H]", "barrier": 306, "reaction_energy": 6, "error": 1}]}